[1,3] hydrogen shift: 24 computed examples (electronic energies, gas phase; closed-shell steps only)

(barrier, reaction energy; kJ/mol)
- C/N=C(/O)C(O)C(C)C → CNC(=O)C(O)C(C)C: 133 ± 3, -66 ± 3
- CC/C=C(/S)OC → CCCC(=S)OC: 185 ± 2, -74 ± 2
- CCC(=C/Cl)/N=C(\C)N → CC/C(=C/Cl)NC(C)=N: 193 ± 3, 5 ± 3
- C#Cc1nc(=N)[nH]o1 → C#Cc1nc(N)no1: 202 ± 2, -89 ± 2
- FC(S)=C1CCC1 → FC(=S)C1CCC1: 225 ± 2, -43 ± 2
- NC1CC(=O)NO1 → NC1CC(O)=NO1: 235 ± 2, 16 ± 2
- C=C(N)/C=C/N(C)C → CC(=N)/C=C/N(C)C: 250 ± 2, -21 ± 2
- O=NC1OCC=C1CBr → O/N=C1/OCC=C1CBr: 253 ± 3, -91 ± 3
- CCCC/C(CC)=C(/C)O → CCCCC(CC)C(C)=O: 265 ± 2, -43 ± 2
- C[SiH](C)CC1=NCCC1 → C[SiH](C)/C=C1/CCCN1: 267 ± 3, 22 ± 3
- C/C=C1/CC(=O)N1 → C/C=C1/CC(O)=N1: 269 ± 2, 69 ± 2
- CC(N)/C=C/C=S → CC([NH3+])/[C-]=C/C=S: 276 ± 2, 264 ± 2
- CC1=NCNSCC1 → C=C1CCSNCN1: 281 ± 2, 13 ± 2
- NC(SCCl)C(=O)C1CC1 → N/C(SCCl)=C(/O)C1CC1: 286 ± 3, 46 ± 3
- C=NCCC(=O)CC → C=NC/C=C(/O)CC: 289 ± 2, 57 ± 2
- CCC/C(O)=C/C(O)C(C)=S → CCCC(=O)CC(O)C(C)=S: 290 ± 3, -31 ± 3
- CC(=O)Cc1ccon1 → C=C(O)Cc1ccon1: 293 ± 3, 44 ± 3
- C=C[C@](N)(O)[C@](C)(ON)SC → C=[C-][C@]([NH3+])(O)[C@](C)(ON)SC: 298 ± 3, 254 ± 3
- O=C(Cl)C1CC=CP1 → O/C(Cl)=C1/CC=CP1: 299 ± 2, 68 ± 2
- CC(=O)c1ccon1 → C=C(O)c1ccon1: 305 ± 2, 39 ± 2
- CC(C=O)C(C)(C)C(=O)F → C/C(=C/O)C(C)(C)C(=O)F: 313 ± 3, 32 ± 3
- CNC1=CCC1(C)OC → C/N=C1/CCC1(C)OC: 339 ± 3, -17 ± 3
- C=CC(=O)OC(=O)OC#CCl → C=C=C(O)OC(=O)OC#CCl: 341 ± 3, 147 ± 3
- C=C/N=C(/CSC)N(C)BN → C=C[N-]C(CSC)[N+](=C)BN: 365 ± 9, 224 ± 9